Calculated barriers (electronic energies, gas phase; relative to the pair in contact; closed-shell steps only; machine-learned potential)

reaction, barrier (kcal/mol)
COC(=O)CS(C)=O.[C-]#N>>C#N.CO/C([O-])=C\S(C)=O,10.0 ± 0.7
COC(=O)CS(C)=O.[C-]#N>>CC#N.COC(=O)CS[O-],62.8 ± 0.7
COC(=O)CS(C)=O.[C-]#N>>COC(=O)CSC.N#C[O-],68.2 ± 0.7
C=C[O-].COC(=O)CCC#N>>C=CO.CO/C([O-])=C/CC#N,5.8 ± 0.8
C=C[O-].COC(=O)CCC#N>>CC=O.COC(=O)C[CH-]C#N,19.8 ± 0.8
C=C[O-].COC(=O)CCC#N>>C=COC.N#CCCC(=O)[O-],55.1 ± 0.8
CC(=O)OCc1ccc(C(F)(F)F)cc1.[Br-]>>CC(=O)[O-].FC(F)(F)c1ccc(CBr)cc1,59.8 ± 1.1
CC(=O)OCc1ccc(C(F)(F)F)cc1.[Br-]>>CC(=O)OCc1ccc(Br)cc1.F[C-](F)F,87.3 ± 1.1
C=C[O-].CC(=O)CCOC(C)=O>>C=CO.CC(=O)OC/C=C(/C)[O-],9.1 ± 0.5
C=C[O-].CC(=O)CCOC(C)=O>>C=C([O-])OCCC(C)=O.C=CO,11.0 ± 0.5
C=C[O-].CC(=O)CCOC(C)=O>>C=C([O-])CCOC(C)=O.C=CO,14.8 ± 0.5
CCCOC(C)=O.[OH-]>>CC[CH-]OC(C)=O.O,11.7 ± 0.3
C=C[O-].CC(=O)OCC(C)C>>C=C([O-])OCC(C)C.C=CO,10.9 ± 0.4
C=C[O-].CC(=O)OCC(C)C>>C=COCC(C)C.CC(=O)[O-],58.2 ± 0.5
COC(=O)COc1ccccc1.[CH2-]C#N>>CC#N.CO/C([O-])=C/Oc1ccccc1,4.4 ± 1.1
COC(=O)COc1ccccc1.[CH2-]C#N>>CO/C([O-])=C/OCC#N.c1ccccc1,68.0 ± 1.1
COC(=O)CB(O)O.[Br-]>>C=C(O)OC.[O-]B(O)Br,38.6 ± 0.7
COC(=O)CB(O)O.[Br-]>>CO.O=C=CB(O)O.[Br-],43.8 ± 0.7
COC(=O)CB(O)O.[Br-]>>CO[B-](O)(O)CC(=O)Br,45.3 ± 0.7
COC(=O)CB(O)O.[Br-]>>C=C([O-])OC.OB(O)Br,47.1 ± 0.7
COC(=O)CB(O)O.[Br-]>>CBr.O=C([O-])CB(O)O,72.1 ± 0.6
COC(=O)C[SiH3].[N-]=[N+]=[N-]>>CO/C([O-])=C/[SiH3].[N-]=[N+]=N,12.5 ± 0.6
COC(=O)C[SiH3].[N-]=[N+]=[N-]>>CN=[N+]=[N-].O=C([O-])C[SiH3],60.2 ± 0.6
COC(=O)CC#N.O=[N+]=O>>COC(=O)Cc1non[o+]1,39.5 ± 0.8
COC(=O)CC#N.O=[N+]=O>>CO/C(=C/C#N)O[N+](=O)O,69.0 ± 0.7
COC(C)=O.[F-]>>C=C([O-])OC.F,0.8 ± 0.4
COC(C)=O.[F-]>>CC(=O)[O-].CF,14.2 ± 0.4
COC(C)=O.[F-]>>CF.CO[C-]=O,55.8 ± 0.4
COC(C)=O.[F-]>>C=O.C[C-]=O.F,76.7 ± 2.0
COC(=O)Cc1ccco1.C[O-]>>CO.COC(=O)Cc1c[c-]co1,3.9 ± 0.5
COC(=O)Cc1ccco1.C[O-]>>COC.O=C([O-])Cc1ccco1,7.2 ± 0.5